Loss of formaldehyde, calculated barrier and reaction energy (electronic energies, gas phase; products apart, ions in contact; closed-shell steps only; from a machine-learned potential)

barrier, reaction energy in kcal/mol
O=C1N[C@H](CCO)[C@H]1C1CCC1 → C=O.C[C@H]1NC(=O)[C@@H]1C1CCC1: 95.0 ± 0.8, 18.6 ± 0.8
COC[S+]=C=NCO → C=O.COC[S+]=C=N: 22.7 ± 0.6, 4.1 ± 0.6
CNC(C)CCOC → C=O.CCC(C)NC: 89.4 ± 2.1, 9.9 ± 0.6
CO/C(Cl)=N\C=N → C=O.N=C/N=C/Cl: 93.2 ± 2.1, 18.6 ± 0.5
C/C=N/COCCl → C=NC(C)Cl.C=O: 40.5 ± 0.5, 14.6 ± 0.5
CCCCC(O)C=O → C=O.CCC/C=C/O: 71.7 ± 0.3, 30.7 ± 0.3
COC[C@H]1NC(=O)[C@@H]1OC → C=O.COCC1C=C(O)N1: 78.4 ± 0.7, 40.5 ± 0.7
C/C=C/C(C)OC=O → C/C=C/C(C)=O.C=O: 68.4 ± 0.3, 25.2 ± 0.3
C=C(C)[C@H]1NC(=O)[C@H]1CCO → C=C(C)[C@H]1NC(=O)[C@H]1C.C=O: 96.2 ± 0.8, 21.3 ± 0.8
C=NC(=O)C(C)OC → C=N/C(O)=C\C.C=O: 59.4 ± 0.6, 21.9 ± 0.6
CCOC(CC)(N=N)OC → C=O.CCO/C(CC)=N\N: 41.2 ± 0.7, 4.4 ± 0.7
COC(=N)C(N)CO → C=O.CO/C(N)=C/N: 41.5 ± 0.6, 32.7 ± 0.6
CC/C=C(/CO)SCC → C=O.CC/C=C\SCC: 87.1 ± 0.6, 20.6 ± 0.6
C=C=C/C(C)=N\C(C)OC → C=C=CC(C)/N=C/C.C=O: 49.8 ± 0.7, 17.1 ± 0.7